Calculated reaction path (electronic energies, gas phase; machine-learned potential, ±0.5 kcal/mol)

NN=C=C=C(N)S → NNC#CC(N)=S ([1,5] hydrogen shift)

Start (Å)
N -0.00 0.55 3.09
N -0.60 1.09 1.94
C -0.36 0.56 0.84
C -0.15 0.09 -0.32
C -0.00 -0.30 -1.57
N 0.61 -1.48 -1.98
S -0.67 0.59 -2.95
H -0.60 0.79 3.87
H 0.09 -0.45 3.02
H 1.14 -1.41 -2.83
H 1.11 -1.95 -1.24
H -0.89 1.71 -2.26

Saddle point (Å), 26.3 kcal/mol above the start
N 0.02 1.82 1.91
N -0.78 0.98 1.09
C -0.54 -0.27 0.95
C -0.48 -1.23 0.13
C -0.01 -0.90 -1.17
N 0.66 -1.78 -1.91
S -0.37 0.66 -1.77
H -0.61 2.31 2.54
H 0.65 1.26 2.47
H 1.00 -1.53 -2.82
H 0.81 -2.70 -1.55
H -0.69 1.18 -0.26

Product (Å), -9.4 kcal/mol from the start
N -0.23 0.87 2.68
N -0.85 1.27 1.46
C -0.49 0.69 0.32
C -0.19 0.14 -0.72
C 0.12 -0.46 -1.97
N 0.68 -1.68 -1.90
S -0.17 0.31 -3.40
H -0.69 0.03 2.99
H 0.74 0.65 2.50
H 0.91 -2.15 -2.75
H 0.82 -2.14 -1.02
H -0.99 2.27 1.43

Changing bonds at start, saddle and product (Å; atoms numbered as listed): S7–H12 1.34, 1.62, 5.27; N2–H12 4.26, 1.37, 1.01


[BH3-]OC(=[NH2+])/C=C/CCl → BOC(N)/C=C/CCl ([1,3] hydrogen shift)

Start (Å)
C -0.80 -0.44 0.04
C 0.19 -0.81 -0.78
C 0.19 -2.13 -1.47
Cl 0.10 -1.89 -3.24
C -0.85 0.86 0.72
N -2.06 1.25 1.14
O 0.11 1.61 0.96
H -1.65 -1.09 0.20
H 1.02 -0.15 -0.97
H -0.66 -2.74 -1.19
H 1.11 -2.66 -1.28
H -2.88 0.74 0.88
H -2.15 2.14 1.59
B 1.70 1.38 0.79
H 1.91 0.23 1.12
H 2.17 2.19 1.54
H 1.94 1.60 -0.37

Saddle point (Å), 14.6 kcal/mol above the start
C -0.55 -0.46 -0.13
C 0.14 -0.63 -1.26
C 0.08 -1.88 -2.05
Cl -0.54 -1.54 -3.70
C -0.46 0.81 0.64
N -1.57 1.17 1.33
O 0.33 1.77 0.22
H -1.21 -1.23 0.26
H 0.77 0.18 -1.61
H -0.58 -2.62 -1.61
H 1.07 -2.30 -2.19
H -2.12 0.45 1.76
H -1.48 2.02 1.86
B 1.30 1.27 1.32
H 0.61 0.26 1.72
H 1.30 2.01 2.26
H 2.30 0.80 0.86

Product (Å), -17.8 kcal/mol from the start
C -0.47 -0.64 0.15
C 0.08 -0.97 -1.02
C -0.28 -2.21 -1.76
Cl -1.04 -1.81 -3.34
C -0.18 0.61 0.93
N -1.31 1.49 1.07
O 0.86 1.32 0.27
H -1.23 -1.29 0.59
H 0.82 -0.32 -1.47
H -1.00 -2.81 -1.21
H 0.59 -2.80 -1.99
H -1.84 1.53 0.21
H -1.93 1.16 1.80
B 1.79 1.98 0.98
H 0.16 0.34 1.94
H 1.79 1.91 2.18
H 2.60 2.59 0.37

Bond lengths, start to saddle to product (Å; atoms in order): B14–H15 1.21, 1.29, 2.50; C5–H15 2.85, 1.61, 1.09